Ring closure (ring of 6), calculated reaction energy (gas phase, electronic energies; closed-shell steps only; ±0.7 kcal/mol)

reaction energy in kcal/mol
C#Cc1ncccn1>>C1=CC2C=NC=1N=C2  72.0
C=C(/N=C(/N)C=N)SCC>>CCSC1=NC(N)=CNC1  -7.5
C#Cc1nccc(C(C)(C)C)n1>>CC(C)(C)C1=NC2=C=CC1C=N2  69.7
O=C=C=C/C(F)=N\C=O>>O=C=C1C=C(F)N=CO1  -4.8
C#Cc1nccc(CCO)n1>>OCCC1=NC2=C=CC1C=N2  73.8
C=C(F)/N=N/C(C)=C/Cl>>CC1=NN=C(F)CC1Cl  -24.9
CC(=O)/[O+]=C(C)\C=C\F>>CC1=CC(F)[O+]=C(C)O1  -10.5
C=C([O-])c1ccc(Cl)cc1>>[O-]C1=C2C=CC(Cl)(C=C2)C1  59.3
FC#C/N=N\C=C\S>>FC1=C=NN=CC1S  -17.2
CC1=CCC(S)C(C#N)=C1Cl>>CC1=C(Cl)C2=C=N[C@H]1C[C@H]2S  76.0
C#Cc1nccc(C(F)(F)F)n1>>FC(F)(F)C1=NC2=C=CC1C=N2  72.2
C#Cc1nccc(CO)n1>>OCC1=NC2=C=CC1C=N2  73.4